Calculated reaction energies (gas phase, no zero-point energy; products apart; ±2 kJ/mol)

# C=C1CN1N=C=O

| product | reaction energy (kJ/mol) |
|---|---|
| [O-]C1=N[N+]2=C(C1)C2 | 87 |
| N#COCC1=NC1 | -15 |
| O=C=NCC1=NC1 | -130 |
| C=C=NCOC#N | -75 |
| C=C1C=N1.N#CO | 77 |